[R]C(=C)C with hydroxylamine (addition): computed barriers for 8 substituents R (electronic energies, gas phase; relative to separate molecules; closed-shell steps only; lowest routes found; ±2 kJ/mol)

R = dimethylphosphino: C=C(C)P(C)C.NO → CP(C)C(C)(C)NO

| R | barrier relative to R = H (kJ/mol) | reaction energy (kJ/mol) |
|---|---|---|
| fluoromethyl | -22 | -100 |
| amino | -18 | -92 |
| phenoxy | -16 | -100 |
| dimethylphosphino | -11 | -86 |
| isopropenyl | -10 | -74 |
| 2-thienyl | -8 | -84 |
| H | 0 | -98 |
| 4-pyridyl | 9 | -86 |
(R = H: 219 kJ/mol)